Isomers, calculated energies in kcal/mol (gas phase, no zero-point energy; best shapes found; from a machine-learned potential, ±0.6 kcal/mol)

isomer,energy
CN1C[C@@H]2C[C@]2(C)C1=N,0.0
C=NC(=N)[C@@]1(C)C[C@H]1C,19.3
C=CC/C(C)=C(\N)N=C,20.0

isomer,energy
CC[SiH2]/N=C(/C)OCS,0.0
CC[SiH2]/C(C)=N/OCS,42.9
CC/[SiH]=C(/C)NOCS,77.4

isomer,energy
CCC/C(S)=N/C,0.0
C=NC(S)CCC,8.0
C=[NH+]C([S-])CCC,30.8

isomer,energy
O[SiH]1COC1,0.0
COC[SiH]=O,18.1
OC[SiH]1CO1,21.3
O[Si-]1C[OH+]C1,54.7

isomer,energy
C=CNCC(=O)C=O,0.0
C=C(C=O)O/C=N/C,5.9
C=C(C=O)OCC=N,9.3
C=C(C=O)OC1CN1,23.5

isomer,energy
BN(O)C1(NC)CS1,0.0
BN(O)C(C=S)NC,1.4
BN(O)/C(C[S-])=[NH+]\C,12.1